Easiest reactions found, calculated (gas phase, no zero-point energy; reactants and products apart; machine-learned potential)

# C=c1osc(=S)c1=C.S=C=C1NS1
→ S=c1soc2c1C/C(=C1/NS1)SC2: barrier 0 ± 1 kcal/mol; ΔE -67 ± 1 kcal/mol  ([4+2] cycloaddition)
→ C=C1OSC([S-])=C1CC1(C#[S+])NS1: barrier 7 ± 1 kcal/mol; ΔE -12 ± 2 kcal/mol  (addition)
→ C=C1OSC([S-])=C1CC(=S)C1=[NH+]S1: barrier 12 ± 2 kcal/mol; ΔE -23 ± 3 kcal/mol  (addition)

# CCCC(=N)C(C)(N)Cl
→ C=C(N)C(=N)CCC.Cl: barrier 29 ± 1 kcal/mol; ΔE 19 ± 1 kcal/mol  (loss of hydrogen chloride)
→ C=C(Cl)C(=N)CCC.N: barrier 73 ± 1 kcal/mol; ΔE 24 ± 1 kcal/mol  (loss of ammonia)
→ CC(N)Cl.CCCC#N: barrier 103 ± 1 kcal/mol; ΔE 6 ± 1 kcal/mol
→ CC(N)(Cl)C#N.CCC: barrier 106 ± 1 kcal/mol; ΔE 14 ± 1 kcal/mol